Calculated relative energies of isomers, kcal/mol (gas phase, electronic energies; best shapes found; ±0.6 kcal/mol)

CSC1=C(F)CCC/C1=C\Cl < CSC1=C(CCl)CCC=C1F < CSC1=C2CCC[C@@]1(F)[C@H]2Cl
0, 3, 42

C=C(F)C(=C=O)C=N < N=CC1=C(F)CC1=O < C=C(F)C1=CNC1=O
0, 3, 6

FC(Br)=C=NC1CC1 < C=CCC(F)=C=NBr < F[C@@H]1[C]N(Br)[C@H]2C[C@@H]12 < FC#CN(Br)C1CC1
0, 1, 20, 43

CC1CON=C(Br)S1 < BrC1=NOCCCS1 < C=CCS/C(Br)=N\O < C=CCONC(=S)Br ≈ C=CCO/N=C(\S)Br < C=CCSC(Br)N=O
0, 5, 14, 18, 18, 28